Loss of water: 6 computed examples (gas phase, no zero-point energy; closed-shell steps only; ±0.7 kcal/mol)

barrier in kcal/mol
CC(C)=CC(N)O → C=C(C)/C=C/N.O: 52.7
CC(O)(/C=C/CBr)ON → CC(=C=CCBr)ON.O: 78.8
C/N=N/C(C)(CNO)C(C)C → C/N=N/C(C)(C=N)C(C)C.O: 59.6
CN(O)C(=O)CO → C=NC(=O)CO.O: 69.7
C[C@@H](O)[C@@H](OCCN)PCCl → C/C=C(\OCCN)PCCl.O: 70.0
C=CC=C=C(C)CN(C)O → C=CC=C=C(C)/C=N/C.O: 63.0